Calculated reactions (gas phase, electronic energies; from a machine-learned potential, ±0.6 kcal/mol)

# O=C(OCO)OCCc1ccccc1
* C=O.O=C(O)OCCc1ccccc1, activation energy 24.3 kcal/mol